Calculated relative energies of isomers, kcal/mol (gas phase, electronic energies; best shapes found; from a machine-learned potential, ±0.6 kcal/mol)

C=C(CO)C(C)C(N)=O  0
C[C@@H](C(=N)O)[C@H](C)C=O  1
C=C1CO[C@](N)(O)[C@@H]1C  7
C=C(CO)C(C)C(=N)O  13
C=C(CO)/C(C)=C(\N)O  23
C[C@H]1/C(=C\O)C[C@]1(N)O  26

C=CNCNC(=O)O  0
CC1NCN(C=O)O1  46
C/C=N/CN(O)C=O  51
C=CNCN(O)C=O  55
ON1CN[C@H]2C[C@@H]1O2  70
C=CN1CN(O)C1O  77